Computed reactions and their energies (gas phase, electronic energies; products apart; closed-shell steps only; machine-learned potential, ±0.02 eV)

Reactions of CC(C)[C@H](S)[C@H](C)N

| product | reaction energy (eV) |
|---|---|
| CC(C)C=S.CCN | 1.04 |
| CC(C)CS.CC=N | 0.80 |